Computed reactions, easiest found (electronic energies, gas phase; relative to separate molecules; closed-shell steps only; machine-learned potential)

reaction, barrier, reaction energy (kJ/mol)
C=CN(C)C.CC(=N)C(N)=O -> CC(=N)C(=N)OCCN(C)C | 271 ± 3 | 21 ± 3
C=C=NC1=C(O)CCS1 -> C=C/N=C1/SCCC1=O | 136 ± 3 | -62 ± 3
C=C=NC1=C(O)CCS1 -> C=C=NC(=S)C1(O)CC1 | 279 ± 9 | 90 ± 3
C=C=NC1=C(O)CCS1 -> C#C/N=C1/SCCC1O | 293 ± 3 | 42 ± 3
C=C=NC1=C(O)CCS1 -> C=C/N=C1\SCC=C1O | 361 ± 3 | -85 ± 3